Computed reactions and their energies (gas phase, electronic energies; products apart; closed-shell steps only; from a machine-learned potential, ±0.6 kcal/mol)

reaction, reaction energy (kcal/mol)
C[C@@]1(F)C=CC[C@@H]1O >> C=C1C=CCC1O.F  16
C[C@@]1(F)C=CC[C@@H]1O >> CC1(F)C=CC=C1.O  17
C[C@@]1(F)C=CC[C@@H]1O >> C.OC1C=CC=C1F  29